Computed reactions and barriers (gas phase, no zero-point energy; products apart; from a machine-learned potential)

reactant: CC1=C2CCC=C2[CH:1]([F:2])[NH:3]C1
product: CC1=C2CCC=C2[CH:1]=[N:3]C1.[FH:2]
bonds: broken C1-F2, N3-H4; formed F2-H4
barrier: 146 ± 3 kJ/mol
reaction energy: 37 ± 3 kJ/mol

reactant: C[C:1]1=C2[CH2:2][CH2:3]C=[C:4]2C(F)NC1
product: C[C@:1]12CN[C@H](F)[C@@:4]1(C=[CH2:3])C2=[CH2:2]
bonds: broken C2-C3; formed C1-C4
barrier: 316 ± 9 kJ/mol
reaction energy: 164 ± 3 kJ/mol

reactant: FC1NC[C:2]([CH3:1])=[C:3]2CCC=C12
product: F[C@H]1NC[C@H:2]2[CH2:1][C@:3]23CCC=C13
bonds: broken C1-H4; formed C1-C3, C2-H4
barrier: 331 ± 9 kJ/mol
reaction energy: 78 ± 3 kJ/mol

reactant: C[C:1]1=[C:2]2C(=CC[CH2:3]2)C(F)NC1
product: C[C@:1]12CN[C@H](F)C3=CC[C@H:3]1[C@@H:2]32
bonds: broken C3-H4; formed C1-C3, C2-H4
barrier: 358 ± 9 kJ/mol
reaction energy: 120 ± 3 kJ/mol

reactant: FC1NCC([CH3:1])=C2CC[CH:2]=C21
product: FC1NCC(=[CH2:1])C2=C1[CH2:2]CC2
bonds: broken C1-H3; formed C2-H3
barrier: 381 ± 3 kJ/mol
reaction energy: 7 ± 3 kJ/mol